Isomers, calculated energies in kcal/mol (gas phase, no zero-point energy; best shapes found; machine-learned potential, ±0.6 kcal/mol)

CC1=C(C#N)C(=O)CC1 < CC1=CCC(=O)C1=C=N < CC1=C(C#N)C(=O)C1C < C=C/C(C)=C(/C#N)C=O < C/C=C(/C)C(=C=O)C#N
0.0, 24.7, 25.0, 27.4, 28.7